Computed reactions, easiest found (gas phase, electronic energies; reactants and products apart)

# CC1(C)C=C=C=C(N)C1(C)O

| product | barrier (kJ/mol) | reaction energy (kJ/mol) |
|---|---|---|
| CC1(C)C=C=C[C@]2(N)O[C@]12C | 166 ± 3 | -60 ± 3 |
| CC1=CC#C[C@](C)(N)[C@]1(C)O | 218 ± 3 | -28 ± 3 |


# C=C(Cl)N1[C@H](O)C[C@@H]1ON

| product | barrier (kJ/mol) | reaction energy (kJ/mol) |
|---|---|---|
| C/C(Cl)=N\C(CC=O)ON | 153 ± 3 | -60 ± 3 |
| C=C(Cl)NC(CC=O)ON | 200 ± 3 | -37 ± 3 |
| C=C(Cl)N(C=O)C(C)ON | 351 ± 3 | -81 ± 3 |


# C[C@]1(N)C(=O)[C@@H]1O

| product | barrier (kJ/mol) | reaction energy (kJ/mol) |
|---|---|---|
| C/C(N)=C\O.[C-]#[O+] | 143 ± 9 | -107 ± 2 |


# C#CC1CP1.CSSN(C)O

| product | barrier (kJ/mol) | reaction energy (kJ/mol) |
|---|---|---|
| C=C(ON(C)SSC)C1CP1 | 199 ± 3 | -142 ± 3 |
| C=C(CN(O)SSC)C1CP1 | 311 ± 9 | -152 ± 3 |


# C[C@H]1[C@H]2OC[C@@]12C

| product | barrier (kJ/mol) | reaction energy (kJ/mol) |
|---|---|---|
| C=C(C)C(C)C=O | 169 ± 8 | -138 ± 1 |
| C[C@H]1[C]OC[C@H]1C | 238 ± 1 | 30 ± 1 |
| C=O.CC1=CC1C | 333 ± 1 | 118 ± 1 |


# CCCC(Cl)N=C=O

| product | barrier (kJ/mol) | reaction energy (kJ/mol) |
|---|---|---|
| CC/C=C/N=C=O.Cl | 210 ± 2 | 68 ± 2 |
| CC/C=C/Cl.N#CO | 261 ± 2 | 179 ± 2 |
| C=CC.O=C/N=C\Cl | 288 ± 2 | 176 ± 2 |
| CC/C=C/Cl.N=C=O | 305 ± 2 | 76 ± 2 |
| C[C@H]1C[C@H](Cl)N=C1O | 337 ± 2 | -12 ± 2 |
| C[C@H]1C[C@H](Cl)NC1=O | 365 ± 2 | -68 ± 2 |
| O=C1CCCC(Cl)N1 | 383 ± 2 | -66 ± 2 |
| CC[C@H]1C(O)=N[C@H]1Cl | 408 ± 2 | 91 ± 2 |


# C/N=C1/BCC1.O=C=CCCCl

| product | barrier (kJ/mol) | reaction energy (kJ/mol) |
|---|---|---|
| C/[NH+]=C1\CC[BH-]1OC#CCCCl | 13 ± 4 | -102 ± 4 |
| C/N=C1/BCC(CCCl)C(=O)C1 | 243 ± 4 | -239 ± 4 |


# CC1(S)C=CN1.S=C1CNCN1

| product | barrier (kJ/mol) | reaction energy (kJ/mol) |
|---|---|---|
| C[C@]1(S)C[C@@H](SC2=NCNC2)N1 | 95 ± 4 | -98 ± 4 |